Computed reactions, easiest found (gas phase, electronic energies; products apart; machine-learned potential)

**CPN1[C@@H](CF)[C@@]12BN2**
→ C[PH2]=NC(CF)C1=NB1: Ea = 26 ± 1 kcal/mol, ΔE -4 ± 1 kcal/mol
→ CP/N=C1\NBC1CF: Ea = 36 ± 2 kcal/mol, ΔE -53 ± 1 kcal/mol
→ C=C1N(PC)C12BN2.F: Ea = 72 ± 1 kcal/mol, ΔE 17 ± 1 kcal/mol
**C=CC/C=[O+]/C**
→ [CH2+]/C=C/COC: Ea = 23 ± 1 kcal/mol, ΔE 18 ± 1 kcal/mol
→ C=C1CC[O+]1C: Ea = 49 ± 1 kcal/mol, ΔE 14 ± 1 kcal/mol
→ C=C/C(C)=[O+]\C: Ea = 52 ± 1 kcal/mol, ΔE -15 ± 1 kcal/mol
**C#CC(C=S)SS**
→ C#CC1C(S)S1=S: Ea = 15 ± 1 kcal/mol, ΔE 10 ± 1 kcal/mol
→ SSC1C=C=CS1: Ea = 34 ± 1 kcal/mol, ΔE 20 ± 2 kcal/mol
**C=C(CC)C(=S)OC**
→ C=C(CC)C(=O)SC: Ea = 51 ± 1 kcal/mol, ΔE -13 ± 1 kcal/mol
→ C=O.CCC(C)=C=S: Ea = 70 ± 1 kcal/mol, ΔE 29 ± 1 kcal/mol
→ CCC1(CC)SC1=O: Ea = 76 ± 1 kcal/mol, ΔE -7 ± 1 kcal/mol
→ C/C=C1/CC1(S)OC: Ea = 76 ± 2 kcal/mol, ΔE 36 ± 1 kcal/mol